Isomers, calculated energies in kcal/mol (gas phase, electronic energies; best shapes found; from a machine-learned potential)

| isomer | energy |
|---|---|
| NC1SC2=C([SiH2]CN2)S1 | 0.0 |
| N[C@@H]1S[C@]12[SiH2]CNC2=S | 0.8 ± 0.6 |
| [NH2+]=CC1([S-])[SiH2]CNC1=S | 9.4 ± 0.6 |

---

| isomer | energy |
|---|---|
| C[C@@]1(F)O[C@@]1(N)CO | 0.0 |
| C[C@]1(F)OO[C@@]1(C)N | 44.2 ± 0.6 |
| C=C(N)C(C)(F)OO | 48.5 ± 0.6 |

---

| isomer | energy |
|---|---|
| COC(=O)CC(Br)CC#N | 0.0 |
| COC(=O)[C@@H]1C(=N)C[C@H]1Br | 21.7 ± 0.7 |
| COC1=CC(Br)CC(=N)O1 | 22.0 ± 0.7 |
| COC(=O)CC(Br)C=C=N | 26.2 ± 0.7 |
| CO/C(O)=C\C(Br)CC#N | 26.6 ± 0.7 |
| CO[C@@]1(O)C[C@@H](Br)C=C=N1 | 63.3 ± 0.7 |

---

| isomer | energy |
|---|---|
| Fc1ccc(CCBr)cc1 | 0.0 |
| FC1C=CC(=CCBr)C=C1 | 28.2 ± 0.7 |
| FC1=C=CC(CCBr)=CC1 | 75.2 ± 0.8 |

---

| isomer | energy |
|---|---|
| CC1=NC(Cl)CS1 | 0.0 |
| CC1=NCC(Cl)S1 | 1.5 ± 0.5 |
| CC(=S)/N=C/CCl | 20.0 ± 0.5 |
| CC(=S)/N=C\CCl | 21.5 ± 0.5 |
| C=C(Cl)/N=C(/C)S | 21.7 ± 0.5 |
| CC(=S)N1CC1Cl | 34.1 ± 0.5 |
| C=C(S)N1CC1Cl | 47.0 ± 0.5 |

---

| isomer | energy |
|---|---|
| C/C=C/C(=C=O)CCl | 0.0 |
| C=C1C(=O)[C@@H](C)[C@@H]1Cl | 0.3 ± 0.6 |
| CC1C=C(CCl)C1=O | 0.8 ± 0.6 |
| C[C@@H]1[C@H]2C(=O)[C@@]12CCl | 23.5 ± 0.6 |
| CC/C=C1/C(=O)C1Cl | 32.1 ± 0.6 |
| C=CC1C(O)=C1CCl | 42.4 ± 0.6 |

---

| isomer | energy |
|---|---|
| Nc1ccc(CC(Br)OC(F)(F)F)cc1 | 0.0 |
| N=C1C=CC(CC(Br)OC(F)(F)F)=CC1 | 27.9 ± 1.1 |
| N[C@H]1C=C[C@]2(C=C1)C[C@@]2(Br)OC(F)(F)F | 50.1 ± 1.1 |

---

| isomer | energy |
|---|---|
| C=C(CC)CC(C)Br | 0.0 |
| CC/C=C/CC(C)Br | 0.4 ± 0.6 |
| CCC[C@H]1C[C@@H](Br)C1 | 5.1 ± 0.6 |
| CC(Br)CC1CCC1 | 5.1 ± 0.6 |

---

| isomer | energy |
|---|---|
| CCCC(C)=C=S | 0.0 |
| CCC=C=C(C)S | 10.8 ± 0.5 |
| C=C=C(S)CCC | 13.3 ± 0.5 |
| CCCC1=C(C)S1 | 20.5 ± 0.5 |

---

| isomer | energy |
|---|---|
| ClCC(Br)c1ccco1 | 0.0 |
| ClC/C=C1/C=CC(Br)O1 | 10.8 ± 0.6 |
| ClC/C=C1\C=CC(Br)O1 | 11.9 ± 0.6 |
| ClC/C=C1/OC=CC1Br | 15.6 ± 0.6 |
| Cl[C@@H]1[C@@H](Br)[C@]12C=CCO2 | 34.6 ± 0.6 |
| O/C=C\C=C=C(Br)CCl | 37.6 ± 0.7 |